Computed reactions, easiest found (gas phase, electronic energies; reactants and products apart; closed-shell steps only; machine-learned potential)

reaction, reaction energy, barrier (kcal/mol)
O/C=C(O)/C=N/S >> [O-]C(=C\O)/C=[NH+]/S  15.1 ± 0.5  21.8 ± 0.5
ClC1=CCCS1.NC1C/C1=N/O >> N[C@@H]1C[C@@]1(N=O)[C@]1(Cl)CCCS1  -28.4 ± 0.8  38.1 ± 0.9
C=C=C1CN=C2SC=C2C1 >> C=C=C1CN=C=C(C=S)C1  25.4 ± 0.7  29.2 ± 0.7
C=C=C1CN=C2SC=C2C1 >> C#C[C@@]12CN=C3SC[C@]31C2  12.5 ± 0.7  57.2 ± 0.7
C=C=C1CN=C2SC=C2C1 >> C=CC1=CN=C2SC=C2C1  -17.7 ± 0.7  65.2 ± 0.7
Cl/C=C1/CCCCO1 >> C=CCCC(=O)CCl  0.7 ± 0.6  60.5 ± 0.6
Cl/C=C1/CCCCO1 >> O=C1CCCCC1Cl  -22.5 ± 0.6  73.5 ± 2.1
Cl/C=C1/CCCCO1 >> C=CCC/C(O)=C/Cl  7.5 ± 0.6  75.5 ± 0.6
Cl/C=C1/CCCCO1 >> OCCCC=C=CCl  28.4 ± 0.6  85.9 ± 0.6
Cl/C=C1/CCCCO1 >> ClC1=CCCCCO1  1.9 ± 0.6  100.8 ± 0.6
C=[N+](COC(F)(F)F)[B-](F)(F)F >> FCN(COC(F)(F)F)B(F)F  13.6 ± 0.8  45.2 ± 0.8
C=[N+](COC(F)(F)F)[B-](F)(F)F >> C=[N+](CF)[B-](F)(F)F.O=C(F)F  8.8 ± 0.8  52.7 ± 0.8
C=[N+](COC(F)(F)F)[B-](F)(F)F >> C/[N+](=C/OC(F)(F)F)[B-](F)(F)F  -0.6 ± 0.8  80.4 ± 0.8
C=[N+](COC(F)(F)F)[B-](F)(F)F >> C=NB(F)F.FCOC(F)(F)F  50.1 ± 0.8  82.4 ± 0.9
C=C=C1C=C(C)O1 >> C=C=C=CC(C)=O  -22.3 ± 0.3  23.7 ± 0.3
C=C=C1C=C(C)O1 >> C=CC1=CC(=C)O1  -14.4 ± 0.3  73.2 ± 0.3